Lowest calculated barriers found (electronic energies, gas phase; relative to separate molecules; products apart, ions in contact)

{"reactant": "C=CCC1(O)C(=C)[Si]1(C)C", "reactions_kj_mol": [{"product": "C=CCC(=O)[Si](C)(C)C=C", "reaction_energy": -133, "barrier": 168, "error": 9}, {"product": "C=C1C2(CCCO2)[Si]1(C)C", "reaction_energy": -28, "barrier": 314, "error": 3}]}

{"reactant": "O=C1COC(O)C1=O", "reactions_kj_mol": [{"product": "O=C1COC(=O)C1O", "reaction_energy": -74, "barrier": 167, "error": 1}, {"product": "O=CC(=O)C(=O)CO", "reaction_energy": 20, "barrier": 197, "error": 1}, {"product": "O=C1CO[C@@H]2O[C@]12O", "reaction_energy": 46, "barrier": 237, "error": 1}, {"product": "O=CCOC=O.[C-]#[O+]", "reaction_energy": -35, "barrier": 271, "error": 2, "type": "loss of carbon monoxide"}, {"product": "O=C1[C@@H]2OC[C@@]1(O)O2", "reaction_energy": 90, "barrier": 324, "error": 1}, {"product": "O=C1C(O)=COC1O", "reaction_energy": -17, "barrier": 336, "error": 1, "type": "[1,3] hydrogen shift"}]}

{"reactant": "C=C(O)C(O)SCC", "reactions_kj_mol": [{"product": "C/C(O)=C/O.CC=S", "reaction_energy": 85, "barrier": 175, "error": 2}, {"product": "C=C(O)C=O.CCS", "reaction_energy": 39, "barrier": 207, "error": 2}, {"product": "CCSC(O)C(C)=O", "reaction_energy": -54, "barrier": 254, "error": 2, "type": "[1,3] hydrogen shift"}]}

{"reactant": "CCOC#CC#CC(C)=S", "reactions_kj_mol": [{"product": "C=C.CC(=S)C#CC=C=O", "reaction_energy": -35, "barrier": 133, "error": 3, "type": "loss of ethylene"}, {"product": "CCSC(C)=C=C=C=C=O", "reaction_energy": -95, "barrier": 198, "error": 4, "type": "[1,7] shift of a group"}, {"product": "CCOC1=C=C=C(C)[C]S1", "reaction_energy": 48, "barrier": 303, "error": 3}]}

{"reactant": "C[C@@H](N)[C@@H](CCl)CCN", "reactions_kj_mol": [{"product": "C[C@@H](N)[C@@H]1CC[NH2+]C1.[Cl-]", "reaction_energy": -28, "barrier": 229, "error": 3, "type": "loss of chloride"}, {"product": "C/C=C(\\CCl)CCN.N", "reaction_energy": 56, "barrier": 299, "error": 3, "type": "loss of ammonia"}, {"product": "C=CC(CCl)CCN.N", "reaction_energy": 69, "barrier": 311, "error": 3, "type": "loss of ammonia"}, {"product": "C.N/C=C(/CCl)CCN", "reaction_energy": 50, "barrier": 447, "error": 3, "type": "loss of methane"}]}

{"reactant": "C=C(F)NO.O=C1CC=C1F", "reactions_kj_mol": [{"product": "O=C1C[C@@H](C/C(F)=N/O)[C@@H]1F", "reaction_energy": -165, "barrier": 89, "error": 4, "type": "addition"}, {"product": "O/N=C(/F)CC1(O)CC=C1F", "reaction_energy": -105, "barrier": 112, "error": 3, "type": "addition"}, {"product": "O=C1C[C@@H](C/C(F)=N\\O)[C@@H]1F", "reaction_energy": -161, "barrier": 117, "error": 3, "type": "addition"}, {"product": "O=C1CCC1(F)C/C(F)=N\\O", "reaction_energy": -170, "barrier": 121, "error": 4, "type": "addition"}, {"product": "C=C(F)N(O)C1(O)CC=C1F", "reaction_energy": -42, "barrier": 164, "error": 3, "type": "addition"}, {"product": "N=C(F)COC1(O)CC=C1F", "reaction_energy": -214, "barrier": 175, "error": 4}, {"product": "ON[C@@]1(F)C[C@H]2CC(=C2F)O1", "reaction_energy": 98, "barrier": 182, "error": 3, "type": "[4+2] cycloaddition"}, {"product": "C[C@@](F)(NO)[C@]1(F)C=CC1=O", "reaction_energy": -127, "barrier": 182, "error": 3, "type": "addition"}]}

{"reactant": "CC1=CNN=C2NCC12C", "reactions_kj_mol": [{"product": "C/C(C=N)=C(/C)CNC#N", "reaction_energy": -57, "barrier": 153, "error": 3}, {"product": "C[C@@]12CN=N[C@@]13NC[C@@]23C", "reaction_energy": 99, "barrier": 289, "error": 3}]}

{"reactant": "C[Se](=O)CCc1ccc(C(F)(F)F)cc1", "reactions_kj_mol": [{"product": "C=Cc1ccc(C(F)(F)F)cc1.C[Se]O", "reaction_energy": 8, "barrier": 101, "error": 4}]}